Lowest calculated barriers found (gas phase, electronic energies; products apart; from a machine-learned potential)

Start: CCC1(NC)CN1C
  [CH2-]/[N+](C)=C(\CC)NC   activation energy 39.6 ± 0.6 kcal/mol; ΔE 22.7 ± 0.6 kcal/mol
  [CH2-]/[N+](C)=C(/CC)NC   activation energy 44.0 ± 0.6 kcal/mol; ΔE 23.4 ± 0.6 kcal/mol
  C/C=C(\CNC)NC   activation energy 52.6 ± 0.6 kcal/mol; ΔE -11.5 ± 0.6 kcal/mol
  CCC1([NH2+]C)[CH-]N1C   activation energy 69.9 ± 0.6 kcal/mol; ΔE 66.6 ± 0.6 kcal/mol
  CCC/C(=N/C)NC   activation energy 77.7 ± 2.1 kcal/mol; ΔE -25.2 ± 0.6 kcal/mol
  C/N=C1/CN1C.CC   activation energy 107.7 ± 0.6 kcal/mol; ΔE 24.3 ± 0.6 kcal/mol

Start: OC1=C2CC(CO2)C1
  O=C1C[C@@H]2C[C@@]1(O)C2   activation energy 19.4 ± 2.0 kcal/mol; ΔE -62.2 ± 0.3 kcal/mol